Isomers, calculated energies in kcal/mol (gas phase, no zero-point energy; best shapes found; from a machine-learned potential, ±0.8 kcal/mol)

CC(=O)N1CC(=C=O)CC1C < CC(=O)NC[C@]12C[C@H]1CC2=O < C=CCC(=C)C(=O)OC(C)=N < C=CCC(=C=O)CNC(C)=O < CC1=NCC(=C=O)CC(C)O1 < C=CCOC#CCNC(C)=O
0.0, 10.9, 11.4, 11.8, 16.6, 52.2